Calculated reaction path (gas phase, electronic energies; from a machine-learned potential, ±0.5 kcal/mol)

CC(O)(Cl)CC=N → CC(=O)CC(N)Cl

Reactant (Å):
C 1.53 -0.11 -1.38
C 0.48 0.40 -0.42
O -0.47 1.08 -1.13
Cl 1.33 1.55 0.75
C -0.11 -0.72 0.44
C -1.21 -0.29 1.37
N -1.98 0.68 1.09
H 2.34 -0.60 -0.84
H 1.94 0.73 -1.94
H 1.07 -0.81 -2.07
H -1.21 1.26 -0.52
H 0.69 -1.19 1.01
H -0.51 -1.48 -0.24
H -1.32 -0.88 2.28
H -2.67 0.84 1.81

Transition state (Å), 17.7 kcal/mol above it:
C 1.57 -0.04 -1.38
C 0.33 0.24 -0.59
O -0.56 0.98 -1.10
Cl 1.27 1.35 1.16
C -0.17 -0.86 0.35
C -1.08 -0.22 1.33
N -1.91 0.64 0.88
H 2.34 -0.50 -0.77
H 1.94 0.89 -1.79
H 1.30 -0.70 -2.21
H -1.54 0.96 -0.18
H 0.65 -1.37 0.85
H -0.73 -1.58 -0.25
H -1.04 -0.47 2.39
H -2.47 1.17 1.53

Product (Å), at -7.2 kcal/mol:
C 1.63 -0.13 -1.51
C 0.25 0.11 -0.98
O -0.48 0.97 -1.43
Cl 0.72 1.06 1.91
C -0.22 -0.79 0.15
C -0.72 0.00 1.35
N -1.89 0.73 1.06
H 2.34 0.07 -0.71
H 1.83 0.52 -2.36
H 1.75 -1.17 -1.80
H -1.79 1.28 0.22
H 0.58 -1.45 0.47
H -1.05 -1.40 -0.22
H -0.87 -0.64 2.21
H -2.18 1.30 1.84

Bond lengths, start to saddle to product (Å; atoms in order): C2-Cl4 1.85, 2.28, 3.09; O3-H11 0.98, 1.35, 2.14; Cl4-C6 3.20, 2.83, 1.87; N7-H11 1.87, 1.16, 1.01